Computed reactions, easiest found (electronic energies, gas phase; products apart; from a machine-learned potential, ±2 kJ/mol)

**O=C(O)CC(Cl)CO**

| product | barrier (kJ/mol) | reaction energy (kJ/mol) |
|---|---|---|
| OC1(O)CC(Cl)CO1 | 179 | 32 |
| O.O=C1CC(Cl)CO1 | 205 | 35 |
| O=C(O)CC(O)CCl | 269 | -10 |
| C=C(Cl)CC(=O)O.O | 316 | 61 |
| OCC(Cl)C=C(O)O | 326 | 99 |
| CC(Cl)CO.O=C=O | 330 | -26 |
| O=C(O)C(CO)CCl | 336 | 6 |
| C=O.O=C(O)CCCl | 420 | 91 |